Easiest reactions found, calculated (electronic energies, gas phase; reactants and products apart; machine-learned potential, ±0.7 kcal/mol)

# CC/C(C)=C1/C[SiH2]C(=S)C1

| product | barrier (kcal/mol) | reaction energy (kcal/mol) | kind |
|---|---|---|---|
| C=C(CC)[C@]12C[SiH2][C@@]1(S)C2 | 46 | 21 |  |
| CC/C(C)=C1\C=C(S)[SiH2]C1 | 56 | -9 | [1,3] hydrogen shift |
| C.C=C(C)C1=CC(=S)[SiH2]C1 | 74 | 6 | loss of methane |

* * *

# COC(=O)OC.FB(F)F

| product | barrier (kcal/mol) | reaction energy (kcal/mol) | kind |
|---|---|---|---|
| COB(F)F.COC(=O)F | 38 | 21 |  |
| CF.COC(=O)OB(F)F | 55 | 15 |  |

* * *

# COC(=O)OCC(N)=O.Cl

| product | barrier (kcal/mol) | reaction energy (kcal/mol) | kind |
|---|---|---|---|
| COC(O)(Cl)OCC(N)=O | 19 | 12 | addition |
| CO.NC(=O)COC(=O)Cl | 36 | 15 |  |
| COC(=O)Cl.NC(=O)CO | 40 | 11 |  |
| CCl.NC(=O)COC(=O)O | 58 | -4 |  |

* * *

# CCC(C)(Cl)C#CO

| product | barrier (kcal/mol) | reaction energy (kcal/mol) | kind |
|---|---|---|---|
| CCC(C)=C=C=O.Cl | 36 | -3 | loss of hydrogen chloride |
| CCC(C)=C=C(O)Cl | 41 | -6 | [1,3] shift of a group |
| C=C.CC(Cl)=C=CO | 56 | 19 | loss of ethylene |
| CCC(C)(Cl)C=C=O | 62 | -32 |  |